Addition: 15 computed examples (gas phase, electronic energies; relative to separate molecules; closed-shell steps only; ±0.8 kcal/mol)

reaction energy in kcal/mol
BrC1=CCN1.CN(S)C#N → CN(S)C(=N)C1CN=C1Br: -33
C#N.COC(=O)/C=C/O → C=NC(C=O)C(=O)OC: 0
CC(=O)O.COC(=O)/C=C/Cl → COC(=C=CCl)OC(C)(O)O: 46
C=C=C1CP1.C[C@@H]1C[C@@]1(C)N → C[C@@H]1C[C@@]1(C)[NH2+]C/[C-]=C1\CP1: 38
COC(=O)/C=C/C1CO1.F → CO[C@@](O)(F)/C=C/[C@@H]1CO1: 6
COC(=O)/C=C\OC(F)(F)F.CS → CO/C(O)=C\C(OC(F)(F)F)SC: 1
BC.COC(=O)/C=C/CC#N → CBC(CC#N)CC(=O)OC: -32
C=P.COC(=O)/C=C/C1CCC1 → C=PC(CC(=O)OC)C1CCC1: -25
COC(=O)/C=C\N.NO → COC(O)(/C=C\N)NO: 9
NC#CNCO.c1cc[nH]c1 → NC#CNCOC1C=CCN1: 10
CC1C=CNO1.CC=C1OOO1 → C=CC1([C@@H]2C[C@@H](C)ON2)OOO1: -26
COC(=O)/C=C/S(C)=O.O=[O+][O-] → CS(=O)/C=C/C(=O)OCOOO: -45
C#N.CC#C/C=C/C(=O)OC → COC(=O)C=C=C=C(C)C=N: -1
C=CO.COC(=O)/C=C\CC(=O)O → COC(=O)C(CC=O)CCC(=O)O: -32
C#[N+][O-].COC(=O)/C=C/OC(C)=O → C=NO/C(=C\OC(C)=O)C(=O)OC: -19